Calculated reactions (electronic energies, gas phase; products apart; closed-shell steps only; ±0.7 kcal/mol)

C/C=C(/C)C(=[CH2:1])[N:2](C)[N:3](C)[CH3:4]>>C/C=C(C)\C([CH3:1])=[N:2]/C.C[N:3]=[CH2:4]
broken N2–N3, C4–H5; formed C1–H5
activation energy 43.2 kcal/mol, energy change -7.7 kcal/mol

C/C=C(/C)C(=[CH2:1])[N:2](C)[N:3](C)[CH3:4]>>C/C=C(C)\C([CH3:1])=[N:2]\C.C[N:3]=[CH2:4]
broken N2–N3, C4–H5; formed C1–H5
activation energy 49.2 kcal/mol, energy change -5.3 kcal/mol

C=C(/C([CH3:1])=[CH:2]\C)N(C)N(C)C>>C=C(C(=[CH2:1])[CH2:2]C)N(C)N(C)C
broken C1–H3; formed C2–H3
activation energy 84.8 kcal/mol, energy change 1.4 kcal/mol


CO[C@:1]1([CH2:2][F:3])O[Si@@H:4]1O>>CO[C:1](O[SiH:4](O)[F:3])=[CH2:2]
broken C1–Si4, C2–F3; formed F3–Si4
activation energy 25.3 kcal/mol, energy change -76.5 kcal/mol

C[O:1][C@:2]1(CF)O[Si@@H:3]1O>>C[O:1][SiH:3](O)O[C:2]CF
broken O1–C2, C2–Si3; formed O1–Si3
activation energy 31.7 kcal/mol, energy change -5.5 kcal/mol

CO[C@@:1]1([CH2:2]F)[Si@@H](O)[O:3]1>>CO/[C:1]([SiH](O)[OH:3])=[CH:2]/F
broken C1–O3, C2–H4; formed O3–H4
activation energy 37.0 kcal/mol, energy change -24.6 kcal/mol

CO[C@:1]1(CF)[O:2][Si@@H:3]1O>>CO[C:1](CF)=[O:2].[OH+]=[SiH-:3]
broken C1–Si3, O2–Si3
activation energy 45.1 kcal/mol, energy change 33.0 kcal/mol


C1N[C:3]([CH:2]=[O:1])([OH:4])[CH2:5]1>>C1N[C:3](=[O:4])[CH:2]([OH:1])[CH2:5]1
broken C3–C5, O4–H6; formed O1–H6, C2–C5
activation energy 32.2 kcal/mol, energy change -36.9 kcal/mol

O=C[C:1]1([OH:2])CC[NH:3]1>>O=C[C:1](CC[NH2:3])=[O:2]
broken C1–N3, O2–H4; formed N3–H4
activation energy 38.2 kcal/mol, energy change -11.1 kcal/mol

C1CC([CH:2]=[O:1])([OH:3])N1>>C1C[C@@]2(N1)[C@@H:2]([OH:1])[O:3]2
broken O3–H4; formed O1–H4, C2–O3
activation energy 53.4 kcal/mol, energy change 18.8 kcal/mol

O=C[C:1]1([OH:2])CC[NH:3]1>>O=C[C:1]1=[N:3]CC1.[OH2:2]
broken C1–O2, N3–H4; formed O2–H4
activation energy 63.8 kcal/mol, energy change 15.1 kcal/mol


C/C(=N/[CH3:1])[CH2:2][NH:3]C>>CC(N=[CH2:1])=[CH2:2].C[NH2:3]
broken C1–H4, C2–N3; formed N3–H4
activation energy 57.1 kcal/mol, energy change 16.9 kcal/mol

C/C(=[N:1]/C)[CH2:2][NH:3][CH3:4]>>CC([NH:1]C)=[CH2:2].[NH:3]=[CH2:4]
broken C2–N3, C4–H5; formed N1–H5
activation energy 60.6 kcal/mol, energy change 15.1 kcal/mol


CC(C)C[CH:4](C)/C(=[N:1]\C)[NH:2][OH:3]>>CC(C)C/[C:4](C)=C(/[NH:1]C)[NH2+:2][O-:3]
broken O3–H5, C4–H6; formed N1–H5, N2–H6
activation energy 76.1 kcal/mol, energy change 31.8 kcal/mol

CC(C)C[CH:4](C)/C(=[N:1]\C)[NH:2][OH:3]>>CC(C)C/[C:4](C)=C(\[NH:1]C)[NH2+:2][O-:3]
broken O3–H5, C4–H6; formed N1–H5, N2–H6
activation energy 76.5 kcal/mol, energy change 31.4 kcal/mol

C/N=[C:1](/[NH:2]O)[CH:3](C)CC(C)C>>CC(C)C[CH2:3]C.CN=[C:1]=[N:2]O
broken C1–C3, N2–H4; formed C3–H4
activation energy 95.0 kcal/mol, energy change 29.7 kcal/mol


CC(=[CH2:1])[S:2][C:3](C)=C=[C:4]=C=N>>CC([CH2:1][C:4](=C=N)C#[C:3]C)=[S:2]
broken S2–C3; formed C1–C4
activation energy 24.1 kcal/mol, energy change -10.0 kcal/mol

C=[C:1](C)[S:2]C(C)=C=C=[C:3]=N>>C=[C:1](C)[C:3](=N)C#CC(C)=[S:2]
broken C1–S2; formed C1–C3
activation energy 54.7 kcal/mol, energy change -20.2 kcal/mol

C=C(C)SC(=C=C=[C:2]=N)[CH3:1]>>C=C(C)SC(C#C[CH:2]=N)=[CH2:1]
broken C1–H3; formed C2–H3
activation energy 57.8 kcal/mol, energy change -9.2 kcal/mol

CC([S:3][C:2](C)=[CH2:1])=[C:4]=C=C=N>>CC(=[S:3])[CH:4]=C=C=N.C[C:2]#[CH:1]
broken C1–H5, C2–S3; formed C4–H5
activation energy 62.3 kcal/mol, energy change 26.5 kcal/mol


NP1[C@@H]2C[C@H:3]([C:1]1=C=[O:2])[NH:4]C2>>NP(C1C[CH:3]=[N:4]C1)[C:1]#C[OH:2]
broken C1–C3, N4–H5; formed O2–H5
activation energy 45.9 kcal/mol, energy change 36.2 kcal/mol

NP1[C@@H]2C[C@H:2]([C:1]1=C=O)[NH:3]C2>>NP(C1C[CH:2]=[N:3]C1)[CH:1]=C=O
broken C1–C2, N3–H4; formed C1–H4
activation energy 51.5 kcal/mol, energy change 4.5 kcal/mol

O=C=[C:3]1[C@H]2C[C@H](CN2)[P:2]1[NH2:1]>>O=C=[CH:3][C@H]1C[C@@H]([P:2]=[NH:1])CN1
broken N1–H4, P2–C3; formed C3–H4
activation energy 57.7 kcal/mol, energy change 26.4 kcal/mol

NP1C(=[C:1]=O)[C@H:2]2C[C@@H]1[CH2:3][NH:4]2>>NP1C([CH:1]=O)=[CH:2]CC1[CH:3]=[NH:4]
broken C2–N4, C3–H5; formed C1–H5
activation energy 86.3 kcal/mol, energy change 4.8 kcal/mol

NP1C(=C=O)[C@H]2C[C@@H:1]1[CH2:2][NH:3]2>>NP1C(=C=O)C([N:3]=[CH2:2])C[CH2:1]1
broken C1–C2, N3–H4; formed C1–H4
activation energy 108.7 kcal/mol, energy change 7.7 kcal/mol


OCCC[CH:3]([O:2]C(CC(F)F)=[O:1])[CH3:4]>>FC(F)CC([OH:1])=[O:2].OCCC[CH:3]=[CH2:4]
broken O2–C3, C4–H5; formed O1–H5
activation energy 50.6 kcal/mol, energy change 18.7 kcal/mol

C[CH:3]([O:2]C(CC(F)F)=[O:1])[CH2:4]CCO>>C/[CH:3]=[CH:4]\CCO.FC(F)CC([OH:1])=[O:2]
broken O2–C3, C4–H5; formed O1–H5
activation energy 51.5 kcal/mol, energy change 16.7 kcal/mol

CC(CCCO)OC([CH2:1]C(F)F)=[O:2]>>CC(CCCO)O/C(=[CH:1]/C(F)F)[OH:2]
broken C1–H3; formed O2–H3
activation energy 72.5 kcal/mol, energy change 24.8 kcal/mol

CC(C[CH2:1][CH2:2][OH:3])OC(=O)CC(F)F>>CC(C[CH:1]=[CH2:2])OC(=O)CC(F)F.[OH2:3]
broken C1–H4, C2–O3; formed O3–H4
activation energy 74.2 kcal/mol, energy change 11.7 kcal/mol

CC(CCCO)[O:3][C:2](=O)[CH2:1]C(F)F>>CC(CCCO)[OH:3].O=[C:2]=[CH:1]C(F)F
broken C1–H4, C2–O3; formed O3–H4
activation energy 80.4 kcal/mol, energy change 42.5 kcal/mol